Computed reactions, easiest found (gas phase, no zero-point energy; reactants and products apart; closed-shell steps only; machine-learned potential)

reaction, reaction energy, barrier (eV)
CC(P)C#N.O/C(F)=N\CS>>CC(P)C(=N)N(CS)C(=O)F,-1.15 ± 0.03,1.13 ± 0.03
CC(P)C#N.O/C(F)=N\CS>>CC(P)C#N.F.O=C=NCS,-0.07 ± 0.03,1.63 ± 0.04
CC(P)C#N.O/C(F)=N\CS>>CC(P)=C=NC(O)(F)NCS,0.38 ± 0.03,1.75 ± 0.03
CC(P)C#N.O/C(F)=N\CS>>C[C@@H](P)C(=N)[C@@](O)(F)/N=C\S,-0.01 ± 0.03,1.83 ± 0.03
CC(P)C#N.O/C(F)=N\CS>>CC(P)C(=N)SC/N=C(\O)F,-0.69 ± 0.03,2.06 ± 0.03
S=C/N=C/Br>>BrC1N=CS1,0.13 ± 0.02,0.86 ± 0.02
S=C/N=C/Br>>S/C=N\[C]Br,1.33 ± 0.02,1.96 ± 0.02
S=C/N=C/Br>>C=S.N#CBr,0.84 ± 0.02,3.50 ± 0.02
CP(F)CO.N=C1CC(Cl)C1>>CP(F)CO[C@]1(N)C[C@H](Cl)C1,-0.77 ± 0.03,1.63 ± 0.03
CP(F)CO.N=C1CC(Cl)C1>>CC(Cl)CC(=N)OCP(C)F,-1.46 ± 0.03,2.82 ± 0.03
CCCC(C)(Cl)[SiH2]CC>>C=C(CCC)[SiH2]CC.Cl,0.80 ± 0.03,2.12 ± 0.03
CCCC(C)(Cl)[SiH2]CC>>CC/C=C(\C)[SiH2]CC.Cl,0.74 ± 0.03,2.14 ± 0.03
CCCC(C)(Cl)[SiH2]CC>>CC=[SiH2].CCCC(C)Cl,2.06 ± 0.03,4.29 ± 0.03
C=NO/C(C)=C\BCN>>C#N.CC(=O)CBCN,-1.45 ± 0.03,1.17 ± 0.03
C=NO/C(C)=C\BCN>>B/C=C(/C)ON=C.C=N,1.29 ± 0.03,2.06 ± 0.03
C=NO/C(C)=C\BCN>>C=C1ONCC1BCN,0.00 ± 0.03,2.90 ± 0.03
CCO[C@@H](C)[C@H]1NO1>>CCOC(C)NC=O,-2.85 ± 0.02,1.76 ± 0.09